Easiest reactions found, calculated (gas phase, electronic energies; reactants and products apart; ±0.5 kcal/mol)

reaction, barrier, reaction energy (kcal/mol)
O=C=CC1=C(O)CC1>>C=C(O)C(=C)C=C=O  36  -7
O=C=CC1=C(O)CC1>>O=C/C=C1/CCC1=O  37  -12
O=C=CC1=C(O)CC1>>O=C/C=C1\[C@@H]2C[C@]12O  62  +27
O=C=CC1=C(O)CC1>>OC1=CC2=C(CC2)O1  67  +8
O=C=CC1=C(O)CC1>>OC1=CCC12C=C2O  75  +43
O=C=CC1=C(O)CC1>>CCC(=C=O)C=C=O  76  -8
NC1C=CC1=O>>N/C=C/C=C=O  23  -5
NC1C=CC1=O>>N/C=C\C=C=O  35  -6
NC1C=CC1=O>>C=CC(=O)C=N  63  -8
NC1C=CC1=O>>O=C1C[C@@H]2N[C@H]12  80  +11
NC1C=CC1=O>>NC1=CC=C1O  97  +44
C=CNCN(C)C#N>>C=CN=C.CN=C=N  40  +23
C=CNCN(C)C#N>>C=NC.N#CCC=N  59  +10
C=CNCN(C)C#N>>C/C=N/CN(C)C#N  64  -5
C/N=C(/Cl)C#N.C=C(N)C=O>>C/N=C(Cl)\C=N\CC(=N)C=O  38  -1
C/N=C(/Cl)C#N.C=C(N)C=O>>C/N=C(/Cl)C(=N)CC(=N)C=O  38  -9
C/N=C(/Cl)C#N.C=C(N)C=O>>CNC(Cl)(C#N)CC(N)=C=O  42  -8